Calculated reactions, lowest barriers found (gas phase, electronic energies; reactants and products apart; from a machine-learned potential)

Reactant: C=NC(=O)C(F)=C(C)C
Product: C=N/C(O)=C(\F)C(=C)C
Barrier: 156 ± 3 kJ/mol
Reaction energy: 64 ± 3 kJ/mol

Reactant: C=NC(=O)C(F)=C(C)C
Product: CC(C)=C(F)CN=C=O
Barrier: 233 ± 3 kJ/mol
Reaction energy: -68 ± 3 kJ/mol

Reactant: C=NC(=O)C(F)=C(C)C
Product: C#N.CC(C)C(F)=C=O
Barrier: 265 ± 3 kJ/mol
Reaction energy: 111 ± 3 kJ/mol

Reactant: C=NC(=O)C(F)=C(C)C
Product: C#N.CC(C)=C(F)[C]O
Barrier: 325 ± 3 kJ/mol
Reaction energy: 236 ± 3 kJ/mol

Reactant: C=NC(=O)C(F)=C(C)C
Product: C#N.CC(C)=C(F)C=O
Barrier: 328 ± 3 kJ/mol
Reaction energy: 44 ± 3 kJ/mol

* * *

Reactant: CC(=S)P1CO1.COCSCN
Product: COCSCNSC(C)P1CO1
Barrier: 207 ± 4 kJ/mol
Reaction energy: -28 ± 4 kJ/mol

* * *

Reactant: COCC(=O)C1=CCC1
Product: C=CC(=C)C(=O)COC
Barrier: 146 ± 2 kJ/mol
Reaction energy: -20 ± 2 kJ/mol

Reactant: COCC(=O)C1=CCC1
Product: C=C(O)C1=CCC1.C=O
Barrier: 270 ± 2 kJ/mol
Reaction energy: 65 ± 2 kJ/mol

Reactant: COCC(=O)C1=CCC1
Product: COC/C(O)=C1/C=CC1
Barrier: 348 ± 2 kJ/mol
Reaction energy: 39 ± 2 kJ/mol